Calculated reaction path (gas phase, electronic energies; from a machine-learned potential, ±0.5 kcal/mol)

CC1COC(Cl)=N1 → CC1CN1C(=O)Cl ([1,3] shift of a group)

Reactant (Å):
C -0.62 -1.09 -1.06
C -0.35 -0.50 0.31
C -0.64 1.01 0.40
O 0.68 1.62 0.42
C 1.51 0.57 0.63
Cl 3.14 1.03 0.84
N 1.08 -0.61 0.63
H -0.31 -2.13 -1.08
H -1.68 -1.04 -1.30
H -0.06 -0.55 -1.82
H -0.92 -1.04 1.07
H -1.17 1.41 -0.47
H -1.14 1.30 1.31

Transition state (Å), 54.9 kcal/mol above it:
C -0.49 -1.02 -1.10
C -0.52 -0.57 0.34
C -1.00 0.76 0.59
O 0.93 1.85 0.07
C 1.42 0.80 0.48
Cl 3.17 0.67 0.54
N 0.83 -0.30 0.92
H 0.08 -1.94 -1.19
H -1.50 -1.20 -1.47
H -0.03 -0.26 -1.73
H -0.96 -1.31 1.00
H -1.25 1.46 -0.18
H -1.15 1.06 1.62

Product (Å), at 8.2 kcal/mol:
C -0.28 -1.06 -1.02
C -0.45 -0.66 0.42
C -1.06 0.66 0.76
O 1.26 2.27 -0.04
C 1.29 1.12 0.28
Cl 2.71 0.11 -0.06
N 0.35 0.42 0.99
H 0.57 -1.73 -1.14
H -1.18 -1.57 -1.37
H -0.11 -0.18 -1.65
H -0.61 -1.47 1.12
H -1.30 1.32 -0.06
H -1.66 0.77 1.65

Bond lengths, start to saddle to product (Å; atoms in order): C3-O4 1.45, 2.28, 2.93; C3-N7 2.38, 2.15, 1.45